Lowest calculated barriers found (electronic energies, gas phase; relative to separate molecules; from a machine-learned potential, ±0.8 kcal/mol)

# C#CN1COC1.CC(=N)SN
  C=C(NC(=C)N1COC1)SN   activation energy 32 kcal/mol, ΔE -32 kcal/mol  (addition)